Ring opening, calculated (gas phase, electronic energies; closed-shell steps only; from a machine-learned potential)

(reaction energy, barrier; eV)
ClC1=NCO[C]1 | C=NC(Cl)=C=O | -1.07 ± 0.02 | 0.50 ± 0.02
CC1=NC(C)(N[SiH3])C1 | C=C(C)/N=C(\C)N[SiH3] | -0.62 ± 0.02 | 1.04 ± 0.02
CC(C)=NC1=CC1C | C/C=C\[C]N=C(C)C | -0.23 ± 0.02 | 1.10 ± 0.02
CC1(C#CO)C=CN1 | C/C(C#CO)=C\C=N | -0.99 ± 0.03 | 1.12 ± 0.02
CCC1CC2=C1CC2 | C=C1CC/C1=C\CC | -1.76 ± 0.01 | 1.18 ± 0.01
CCC1=COC1(C)CCO | CC/C(C=O)=C(/C)CCO | -0.80 ± 0.02 | 1.41 ± 0.02
C=C1C(CC)=CN1CN | C=C=C(/C=N/CN)CC | -0.11 ± 0.03 | 1.45 ± 0.03
C=C(Cl)C1=C(N=O)CC1 | C=C(Cl)C(=C)C(=C)N=O | -0.14 ± 0.09 | 1.58 ± 0.09
CC1=CC(C)(C)C1C | C/C=C(\C)C=C(C)C | -0.29 ± 0.02 | 1.59 ± 0.02
CC1=CNC1C=N | C/C(C=N)=C/C=N | -0.92 ± 0.02 | 1.61 ± 0.02
C[C@@H](N)[C@H]1CC(N)=N1 | C=C(N)/N=C\C(C)N | 0.26 ± 0.02 | 1.67 ± 0.02
NP1CO1 | C=[P+](N)[O-] | -0.53 ± 0.01 | 1.71 ± 0.09
OC1CC=C1F | C=C/C(F)=C\O | -0.36 ± 0.02 | 1.83 ± 0.02
FC(F)=C1C=CC1 | C=CC=C=C(F)F | 0.29 ± 0.02 | 1.88 ± 0.02
C#CC(C)(Cl)N1CN1 | C#CC(C)(Cl)/N=[NH+]/[CH2-] | 0.05 ± 0.02 | 1.92 ± 0.02
C=N[C@@H](C)[C@@]1(C=S)CP1 | C=NC(C)C(C=S)=[PH]=C | 1.16 ± 0.03 | 2.18 ± 0.09
CCNCC1=CCCN1 | C=C[C-](CNCC)[NH+]=C | 1.65 ± 0.03 | 2.30 ± 0.03
O=C1NC(=O)[C@@H]([C@@H]2CO2)N1 | [CH2-]/[O+]=C\C1NC(=O)NC1=O | 1.98 ± 0.03 | 2.52 ± 0.03
O=C1CN=CC(O)C1=O | C#[N+]CC(=O)/C([O-])=C\O | 3.10 ± 0.09 | 3.31 ± 0.09